Computed reactions and their energies (electronic energies, gas phase; products apart; closed-shell steps only; machine-learned potential, ±1.8 kJ/mol)

CCC(S)CN
- C=C(S)CC.N: reaction energy 55 kJ/mol
- C/C=C/CN.S: reaction energy 88 kJ/mol
- CC/C=C/N.S: reaction energy 72 kJ/mol
- CCC(N)CS: reaction energy -3 kJ/mol
- CCC=S.CN: reaction energy 101 kJ/mol
- CC.NCC=S: reaction energy 96 kJ/mol
- CC(CN)CS: reaction energy 0 kJ/mol

O=S(=O)(O)CCl
- Cl.O=S1(=O)CO1: reaction energy 183 kJ/mol
- O=S(O)(O)=CCl: reaction energy 215 kJ/mol
- CCl.O=S(=O)=O: reaction energy 90 kJ/mol
- O=S1(O)(Cl)CO1: reaction energy 269 kJ/mol

C=CC[C@@H](N)C[C@H](C)S
- C=CC.CC(S)CC=N: reaction energy 77 kJ/mol
- C=CC.CC(S)/C=C/N: reaction energy 82 kJ/mol
- C=CC/C=C/C(C)S.N: reaction energy 59 kJ/mol
- C=CCC(N)/C=C/C.S: reaction energy 84 kJ/mol
- C[C@H]1C[C@@H](N)C[C@]1(C)S: reaction energy -73 kJ/mol
- C=CCC(N)CCCS: reaction energy 7 kJ/mol
- C=CCC(C)N.CC=S: reaction energy 91 kJ/mol